Computed reactions, easiest found (gas phase, no zero-point energy; products apart; ±0.6 kcal/mol)

Reactions of N=C(N)N1COC=C=N1
* C=NC(=N)N.N#CC=O, barrier 16 kcal/mol, ΔE -44 kcal/mol  (retro-[4+2] cycloaddition)
* C1=COCN=N1.N#CN, barrier 52 kcal/mol, ΔE -20 kcal/mol